Computed reactions and their energies (gas phase, electronic energies; products apart; ±2 kJ/mol)

reactant: CC(F)=C=C=C1CS1
product: C=C1SC1=C=C(C)F
reaction energy: -5 kJ/mol

reactant: CC(F)=C=C=C1CS1
product: C=C(F)C#CC1CS1
reaction energy: -55 kJ/mol

reactant: CC(F)=C=C=C1CS1
product: C=C=C=C=C1CS1.F
reaction energy: 88 kJ/mol